Computed reactions and their energies (electronic energies, gas phase; products apart; closed-shell steps only; machine-learned potential, ±2 kJ/mol)

# C=CSOCCC
  CC=S.CCC=O   reaction energy -23 kJ/mol
  CCCOC1CS1   reaction energy -48 kJ/mol
  C=C.CC/C=[O+]/[S-]   reaction energy 196 kJ/mol  (loss of ethylene)

---

# C=C(CBC)C(C)N
  C=CC(=C)CBC.N   reaction energy 55 kJ/mol  (loss of ammonia)
  CBC[C@@]1(C)C[C@@H]1N   reaction energy 34 kJ/mol
  C=CCBC.CC=N   reaction energy 88 kJ/mol

---

# FC1(F)CN=C1Cl
  C=NC(Cl)=C(F)F   reaction energy 19 kJ/mol  (ring opening)
  F[C@@]1(Cl)N2C[C@]21F   reaction energy 129 kJ/mol
  F.FC1=CN=C1Cl   reaction energy 227 kJ/mol  (loss of hydrogen fluoride)
  FC1=C(Cl)N(F)C1   reaction energy 245 kJ/mol  ([1,3] shift of a group)

---

# C[C@@H]1C=CO[C@@H]1[C@@H](F)OC=N
  CC1C=CO/C1=C\F.NC=O   reaction energy 38 kJ/mol
  CC1C=CO/C1=C/OC=N.F   reaction energy 72 kJ/mol  (loss of hydrogen fluoride)
  C/C(=C/C=O)CC(F)OC=N   reaction energy -18 kJ/mol
  C[C@@H]1C=CO[C@@H]1[C@H](O)F.[C-]#[NH+]   reaction energy 104 kJ/mol
  C[C@@H]1C[C@H]2O[C@@H]1[C@@]2(F)OC=N   reaction energy 59 kJ/mol

---

# CC[C@@H]1C[C@@H](C)[C@@](C)(N)C1
  C=C1C[C@H](CC)C[C@H]1C.N   reaction energy 71 kJ/mol  (loss of ammonia)
  CCCC(CC)CC(C)=N   reaction energy 49 kJ/mol
  C=C(N)CC(CC)CCC   reaction energy 62 kJ/mol

---

# C=CCCCS
  CC1CCCS1   reaction energy -87 kJ/mol
  C1CCSCC1   reaction energy -89 kJ/mol
  CC1CC[CH-][SH+]1   reaction energy 169 kJ/mol
  C=CCC=C.S   reaction energy 88 kJ/mol  (loss of hydrogen sulfide)
  SCC1CCC1   reaction energy 11 kJ/mol
  C=CCC.C=S   reaction energy 111 kJ/mol
  C[C@@H]1CC[C@H]1S   reaction energy -2 kJ/mol